Calculated start, saddle point and product (electronic energies, gas phase; machine-learned potential, ±0.6 kcal/mol)

C=C(SN)C(C)(N)N → C=C(SN)C(C)=N.N (loss of ammonia)

Reactant (Å):
C -0.54 -2.01 -0.82
C -0.13 -1.05 0.02
S 0.39 -1.57 1.61
N 1.67 -0.48 1.97
C -0.20 0.45 -0.28
C -1.12 0.75 -1.46
N 1.12 1.00 -0.61
N -0.61 1.14 0.94
H -1.05 -1.78 -1.74
H -0.38 -3.05 -0.58
H 2.43 -0.99 2.38
H 1.34 0.24 2.60
H -0.76 0.29 -2.38
H -1.14 1.83 -1.61
H -2.13 0.40 -1.26
H 1.77 0.71 0.12
H 1.44 0.60 -1.48
H -0.65 2.14 0.74
H -1.54 0.84 1.22

Transition state (Å), 54.0 kcal/mol above it:
C -0.56 -2.11 -0.78
C -0.13 -1.14 0.04
S 0.48 -1.65 1.61
N 1.60 -0.38 1.95
C -0.33 0.35 -0.20
C -1.16 0.64 -1.44
N 1.03 1.03 -0.41
N -0.67 1.14 0.96
H -1.11 -1.89 -1.68
H -0.40 -3.15 -0.54
H 2.34 -0.76 2.53
H 1.09 0.35 2.44
H -0.77 0.15 -2.34
H -1.18 1.72 -1.60
H -2.18 0.30 -1.28
H 1.73 0.56 0.17
H 1.32 1.17 -1.36
H 0.49 1.82 0.26
H -1.67 1.29 1.03

Product (Å), at +5.6 kcal/mol:
C -0.64 -2.03 -0.76
C -0.46 -1.15 0.24
S 0.41 -1.67 1.67
N 1.50 -0.36 1.89
C -1.09 0.19 0.25
C -1.71 0.68 -1.02
N 1.74 1.04 -1.07
N -1.06 0.86 1.35
H -1.29 -1.81 -1.59
H -0.16 -3.00 -0.73
H 2.39 -0.73 2.17
H 1.14 0.27 2.59
H -0.96 0.69 -1.81
H -2.09 1.69 -0.89
H -2.53 0.04 -1.33
H 1.74 0.69 -0.12
H 2.30 0.39 -1.61
H 2.23 1.92 -1.07
H -1.53 1.76 1.21

Changing bonds at start, saddle and product (Å; atoms numbered as listed): C5-N7 1.46, 1.53, 3.24; N8-H18 1.01, 1.51, 4.22; N7-H18 2.50, 1.17, 1.01